Calculated reaction energies (gas phase, electronic energies; reactants and products apart; closed-shell steps only; machine-learned potential)

reactant: C/[C:1](N)=C(\F)[NH2:2].S=[N+]1[BH2-][C:3](=[O:4])C1
product: C[C@:1](N)(C(F)=[NH:2])[C@:3]1([OH:4])[BH2-][N+](=S)C1
bonds: broken N2–H5; formed C1–C3, H5–O4
reaction energy: -24.8 ± 2.2 kcal/mol

reactant: C(#[N:1])[CH:2]1CNO1.Cl/C=N\[CH:4]=[CH2:3]
product: Cl/C=N\[CH:4]([N:1]=C=[C:2]1CNO1)[CH3:3]
bonds: broken C2–H5; formed N1–C4, H5–C3
reaction energy: +8.2 ± 0.8 kcal/mol

reactant: C1NOC1[C:2]#[N:1].C=[CH:3]/N=[CH:4]\Cl
product: C=[C:3]=N[C@H:4](Cl)[C:2]([C@@H]1CNO1)=[NH:1]
bonds: broken C3–H5; formed N1–H5, C2–C4
reaction energy: -2.0 ± 0.8 kcal/mol

reactant: C1NOC1[C:2]#[N:1].C=[CH:3]/N=[CH:4]\Cl
product: C=[C:3]=N[C@@H:4](Cl)[C:2]([C@@H]1CNO1)=[NH:1]
bonds: broken C3–H5; formed N1–H5, C2–C4
reaction energy: +0.6 ± 0.8 kcal/mol

reactant: C1NOC1[C:2]#[N:1].C=[CH:3]/N=[CH:4]\Cl
product: C=[C:3]=N[C@@H:4](Cl)/[N:1]=[CH:2]/[C@@H]1CNO1
bonds: broken C3–H5; formed N1–C4, C2–H5
reaction energy: +5.4 ± 0.8 kcal/mol

reactant: C[C:1]#C[CH2:2][SiH2:3]N
product: C[C:1](=C=[CH2:2])[SiH2:3]N
bonds: broken C2–Si3; formed C1–Si3
reaction energy: +0.7 ± 0.4 kcal/mol

reactant: C[C:1]#C[CH2:2][SiH2:3][NH2:4]
product: C[CH:1]=C=[CH2:2].[SiH2:3]=[NH:4]
bonds: broken C2–Si3, N4–H5; formed C1–H5
reaction energy: +56.7 ± 0.4 kcal/mol

reactant: CN1C=C[CH2:1][O:2]/C1=C(/F)CO
product: C[N+](=C/C=[CH2:1])/C(=C(\F)CO)[O-:2]
bonds: broken C1–O2
reaction energy: +18.8 ± 0.8 kcal/mol